Calculated reaction energies (gas phase, electronic energies; reactants and products apart; machine-learned potential, ±0.6 kcal/mol)

reaction, reaction energy (kcal/mol)
C#CN/C(C)=C(\O)CC -> C=C=[NH+]/C(C)=C(\[O-])CC | 4
C#CN/C(C)=C(\O)CC -> C#CN.C=C=C(O)CC | 37
NC1=CCP1N.N[N+]1=C=C([O-])C1 -> NC1=CCP(N)C12C(=O)CN2N | -73
CC1NC=C1CC=O -> C/C=C(/C=N)CC=O | -21
CC1NC=C1CC=O -> C[C@@H]1N=C[C@]12C[C@H]2O | 12
CC1NC=C1CC=O -> CC1=C2C[C@@H](O)[C@H]2N1 | 38
CC1NC=C1CC=O -> CC1=C2CCOC2N1 | 8